Loss of methane, calculated (gas phase, no zero-point energy; products apart; closed-shell steps only; from a machine-learned potential)

(barrier, reaction energy; eV)
- COC(C)F → C.CC(=O)F: 4.63 ± 0.02, -0.48 ± 0.02
- CP[C@H]1CC[C@]1(O)CC(C)=N → C.CP[C@H]1CC[C@]1(O)CC#N: 4.44 ± 0.03, 0.23 ± 0.03
- C=CC(O)C(C)(O)O → C.C=CC(O)C(=O)O: 3.61 ± 0.02, 0.00 ± 0.01
- CC(=O)N/C=N/OC(=O)CCc1ccccc1 → C.O=C=N/C=N/OC(=O)CCc1ccccc1: 3.89 ± 0.05, 0.86 ± 0.05
- CO/C=N/OC(=O)CNC(C)=O → C.CO/C=N/OC(=O)CN=C=O: 3.87 ± 0.04, 0.76 ± 0.04
- CCCC(C)/C(C)=C(\C)O → C.CCCC(C)C(C)=C=O: 3.97 ± 0.02, 0.67 ± 0.02
- COC(F)CC(C)=O → C.CC(=O)CC(=O)F: 4.52 ± 0.02, -0.37 ± 0.02